Computed barriers for different R in [R]C(C(=O)O)C(=O)O (loss of carbon dioxide) (electronic energies, gas phase; lowest routes found; machine-learned potential)

R = silyl: O=C(O)C([SiH3])C(=O)O → O=C=O.OC(O)=C[SiH3]

barrier, kcal/mol
O=C(O)C(OC(F)(F)F)C(=O)O → O=C=O.OC(O)=COC(F)(F)F: 30.0 ± 0.8
CSC(C(=O)O)C(=O)O → CSC=C(O)O.O=C=O: 30.0 ± 0.6
C=CC(C(=O)O)C(=O)O → C=CC=C(O)O.O=C=O: 31.2 ± 0.4
COC(=O)C(C(=O)O)C(=O)O → COC(=O)C=C(O)O.O=C=O: 28.0 ± 0.4
CCC(C(=O)O)C(=O)O → CCC=C(O)O.O=C=O: 31.5 ± 0.4
O=C(O)C(Br)C(=O)O → O=C=O.OC(O)=CBr: 30.2 ± 0.6
O=C(O)C([SiH3])C(=O)O → O=C=O.OC(O)=C[SiH3]: 31.1 ± 0.6
O=C(O)C(C(=O)O)c1cccs1 → O=C=O.OC(O)=Cc1cccs1: 29.4 ± 0.8
CP(C)C(C(=O)O)C(=O)O → CP(C)C=C(O)O.O=C=O: 33.1 ± 0.7
CC#CC(C(=O)O)C(=O)O → CC#CC=C(O)O.O=C=O: 30.5 ± 0.4
O=C(O)C(C(=O)O)C(F)(F)F → O=C=O.OC(O)=CC(F)(F)F: 29.4 ± 0.8
N#CCC(C(=O)O)C(=O)O → N#CCC=C(O)O.O=C=O: 30.3 ± 0.7
O=CC(C(=O)O)C(=O)O → O=C=O.O=CC=C(O)O: 26.5 ± 0.4
C[Si](C)(C)C(C(=O)O)C(=O)O → C[Si](C)(C)C=C(O)O.O=C=O: 33.6 ± 0.8
O=C(O)C(C(=O)O)c1ccc(C(F)(F)F)cc1 → O=C=O.OC(O)=Cc1ccc(C(F)(F)F)cc1: 29.7 ± 1.2
Cc1ccc(C(C(=O)O)C(=O)O)cc1 → Cc1ccc(C=C(O)O)cc1.O=C=O: 30.0 ± 0.6
O=C(O)C(O)C(=O)O → O=C=O.OC=C(O)O: 30.5 ± 0.3
O=C(O)C(C(=O)O)c1ccco1 → O=C=O.OC(O)=Cc1ccco1: 29.4 ± 0.5
O=C(O)C(Cl)C(=O)O → O=C=O.OC(O)=CCl: 29.7 ± 0.6
COCC(C(=O)O)C(=O)O → COCC=C(O)O.O=C=O: 30.7 ± 0.4
N#CC(C(=O)O)C(=O)O → N#CC=C(O)O.O=C=O: 26.4 ± 0.6
O=C(O)C(B(O)O)C(=O)O → O=C=O.OB(O)C=C(O)O: 32.9 ± 0.7
CC(C(=O)O)C(=O)O → CC=C(O)O.O=C=O: 31.0 ± 0.3
O=C(O)C(C(=O)O)C1CO1 → O=C=O.OC(O)=CC1CO1: 32.9 ± 0.4
O=C(O)CC(=O)O → C=C(O)O.O=C=O: 32.8 ± 0.3
NC(C(=O)O)C(=O)O → NC=C(O)O.O=C=O: 29.9 ± 0.6
O=C(O)C(F)C(=O)O → O=C=O.OC(O)=CF: 31.8 ± 0.6